Calculated relative energies of isomers, kcal/mol (gas phase, electronic energies; best shapes found; ±0.6 kcal/mol)

isomer,energy
C[C@@H](P)[C@@H](C)[C@](C)(Br)C=O,0.0
C/C(Br)=C/O[C@H](C)[C@@H](C)P,13.1
C[C@@H](Br)[C]O[C@H](C)[C@@H](C)P,51.4

isomer,energy
CCC1=CCC(C=N)=C1,0.0
C/C=C1\C=C(C=N)CC1,1.2
CCC1=CC(C=N)=CC1,1.4
CCC1C=CC(C=N)=C1,5.3
N=CC1=CC2(CC1)CC2,13.0

isomer,energy
C=C=N[C@H]1[BH2-][C@H]1C#[N+]N=C,0.0
[BH2-]=C(C=C=[N+]=NC)N=C=C,4.8
BC(C#C/N=N\C)N=C=C,20.2
C=C=NC1[BH2-]C1=C=N[NH+]=C,25.2

isomer,energy
C[C@H]1C[C@@H]2S[C@@]1(Br)C2=O,0.0
CC(CC=S)C(Br)=C=O,20.9
C=CCC1SC(Br)=C1O,24.2
CC1C[C-]2[S+]3C2(O)C13Br,56.9